[3+2] cycloaddition, calculated (gas phase, no zero-point energy; relative to separate molecules; closed-shell steps only; ±0.8 kcal/mol)

(reaction energy, barrier; kcal/mol)
- C#CCCCl.O=[O+][O-] → ClCCC1=COOO1: -63.0, 7.8
- C=C(C)CCCl.C=[N+](C)[O-] → CN1CC(C)(CCCl)CO1: -28.8, 16.1
- C#CCC(C)Cl.C=[N+](C)[O-] → CC(Cl)CC1=CCN(C)O1: -48.1, 11.6
- CC(Cl)Oc1ccccc1.CN=[N+]=[N-] → C[C@H](Cl)OC1=CC=C[C@@H]2[C@H]1N=NN2C: 4.3, 33.0
- C=[O+][O-].ClCCOc1ccccc1 → ClCCO[C@]12C=CC=C[C@H]1OOC2: -31.2, 9.7
- NC(=O)CCCl.[N-]=[N+]=N → NC1(CCCl)NN=NO1: 17.8, 36.1
- C#[N+][O-].CC(Cl)c1ccc(C#N)cc1 → CC(Cl)c1ccc(-c2ncno2)cc1: -55.3, 14.5
- C=[O+][O-].Fc1ccc(CCCl)cc1 → FC1=C[C@H]2OOC[C@@]2(CCCl)C=C1: -32.1, 6.3
- C=C(C)C(C)Cl.O=[O+][O-] → C[C@H](Cl)[C@@]1(C)COOO1: -58.4, 3.5
- CC(=O)C(C)Cl.O=[O+][O-] → CC(Cl)C1(C)OOOO1: 6.1, 18.9
- Cc1ccc(CCCl)cc1.O=[N+]([O-])O → CC1=CC=C(CCCl)[C@H]2ON(O)O[C@@H]12: 21.1, 44.0
- C#[N+][O-].CC(Cl)c1ccc(C#N)cc1 → C[C@H](Cl)[C@@]12C=CC(C#N)=C[C@@H]1C=NO2: -13.3, 21.6